[3+2] cycloaddition: 6 computed examples (electronic energies, gas phase; relative to separate molecules; closed-shell steps only; from a machine-learned potential, ±0.9 kcal/mol)

reaction energy in kcal/mol
COS(=O)(=O)OCOc1ccccc1.O=[O+][O-] → COS(=O)(=O)OCOC1=CC=C[C@H]2OOO[C@@H]12: -22.4
C=[O+][O-].COS(=O)(=O)OCN → COS1(=O)(OCN)OCOO1: 0.4
C=CCCOS(=O)(=O)OC.[N-]=[N+]=N → COS(=O)(=O)OCCC1CNN=N1: -25.2
C=CCCOS(=O)(=O)OC.[N-]=[N+]=N → COS(=O)(=O)OCCC1CN=NN1: -25.1
CN=[N+]=[N-].COS(=O)(=O)OC → COS1(=O)(OC)ON=NN1C: 58.2
COS(=O)(=O)OC.O=[O+][O-] → COS1(=O)(OC)OOOO1: 58.9